Isomers, calculated energies in kcal/mol (gas phase, no zero-point energy; best shapes found; machine-learned potential, ±0.6 kcal/mol)

CCC(C)(C)C(N)(C=S)[SiH2]N < CCC(C)(C)C1(N)CSN[SiH2]1 < CCC(C)(C)C(=N)C([SiH3])SN < CCC(C)(C)[C@]1(N)[SiH2][C@@H]1SN
0.0, 0.9, 22.6, 44.8

COC1NC=CC1(OC)OC < C=C1NC(OC)C1(OC)OC < C#CC(OC)(OC)C(N)OC
0.0, 16.9, 28.2

C=C(CC)C(C=O)CBr < C=C(CC)/C(=C/Br)CO < C=C(CC)/C(=C\Br)CO < C=C(CC)C1(CBr)CO1
0.0, 9.9, 11.6, 19.5

O=C1CCC(=S)C(=S)C1 < C=C1SCC(=O)CC1=S < C=C1CC(=S)C(=S)CO1 < C=C1C=C([S-])C(=S)C[OH+]1
0.0, 0.8, 22.7, 73.8

C[Si@H]1CC[C@H](F)O1 < C[SiH](O)C/C=C\F < C[SiH](O)C/C=C/F < C[SiH2]CCC(=O)F < C/[SiH]=C/CC(O)F < C=[SiH]CCC(O)F
0.0, 13.3, 15.1, 26.9, 65.0, 69.5

CC1=C(Cl)C(=S)OC1O < C/C(C(=O)O)=C(\Cl)C=S < CC1=C(Cl)C(=S)C(O)O1 < CC(O)(C=O)C(Cl)=C=S < C=C(C(Cl)=C=S)C(O)O < CC(=O)C(O)SC#CCl < C[C@]1(C(Cl)=C=S)O[C@@H]1O
0.0, 0.1, 4.5, 28.0, 31.7, 40.9, 44.7